Computed reactions and their energies (gas phase, electronic energies; products apart; ±0.014 eV)

From C#C[C@@H]1CC(=O)[C@H]1C
* C#CC=C.CC=C=O, energy change 1.18 eV
* C#C/C=C/C.C=C=O, energy change 1.00 eV
* C/C=C1\CC=C=CO1, energy change 1.11 eV
* C=C1OC=C=CC1C, energy change 1.09 eV
* C#C[C@@H]1C=C(O)[C@H]1C, energy change 0.63 eV